Calculated reactions (electronic energies, gas phase; relative to separate molecules; closed-shell steps only; machine-learned potential, ±3 kJ/mol)

reactant: C#C[CH2:1][Si:2](C)(C)Cl.N[OH:3]
product: C#C[CH3:1].C[Si:2](C)(Cl)[O:3]N
bonds: broken C1-Si2, O3-H4; formed C1-H4, Si2-O3
barrier: 177 kJ/mol

reactant: CCN(C(C)=[C:2]=S)[CH3:1]
product: CC[N+](/C(C)=[CH:2]/[S-])=[CH2:1]
bonds: broken C1-H3; formed C2-H3
barrier: 130 kJ/mol

reactant: CC[N:1]([CH3:2])[C:3](C)=C=[S:4]
product: CC[N:1]=[CH2:2].C[C:3]#C[SH:4]
bonds: broken N1-C3, C2-H5; formed S4-H5
barrier: 204 kJ/mol

reactant: CC([N:3](C)[CH2:2][CH3:1])=[C:4]=S
product: C/C(=[N:3]/C)[CH:4]=S.[CH2:1]=[CH2:2]
bonds: broken C1-H5, C2-N3; formed C4-H5
barrier: 236 kJ/mol

reactant: CC(N(C)[CH2:2][CH3:1])=[C:3]=S
product: C/C([N+](C)=[CH2:2])=[C:3](\[S-])[CH3:1]
bonds: broken C1-C2; formed C1-C3
barrier: 244 kJ/mol

reactant: C=C[C:3](OC)=[CH2:2].C[Si](C)(Cl)[CH2:1]CO
product: C=C[C@@H:3](OC)[CH2:2][C@H:1](CO)[Si](C)(C)Cl
bonds: broken C1-H4; formed C1-C2, H4-C3
barrier: 399 kJ/mol

reactant: ClC(/N=[CH:2]\Cl)=[O:1].S=[C:3]=[N:4]C1CO1
product: S=[C:3]1[O:1]C(Cl)=N[C@@H:2](Cl)[N:4]1[C@H]1CO1
bonds: formed O1-C3, C2-N4
barrier: 97 kJ/mol

reactant: O=C(Cl)/[N:1]=[CH:2]\Cl.S=C=N[CH:3]1O[CH2:4]1
product: O=C(Cl)[N:1]1[C@H:2](Cl)[CH2:4]O[C@H:3]1N=C=S
bonds: broken C3-C4; formed N1-C3, C2-C4
barrier: 213 kJ/mol

reactant: C1OC1N=[C:4]=[S:3].ClC(/N=[CH:2]\Cl)=[O:1]
product: ClC1=N[C@@H:2](Cl)/[C:4](=N\[C@H]2CO2)[S:3][O:1]1
bonds: formed O1-S3, C2-C4
barrier: 230 kJ/mol

reactant: ClC(/N=[CH:2]\Cl)=[O:1].S=[C:3]=[N:4]C1CO1
product: S=[C:3]1[C@H:2](Cl)N=C(Cl)[O:1][N:4]1[C@H]1CO1
bonds: formed O1-N4, C2-C3
barrier: 253 kJ/mol